Computed reactions, easiest found (gas phase, no zero-point energy; reactants and products apart; from a machine-learned potential)

From CC(=O)O.CC(C)C1=CC1
1. CC(=O)OC1(C(C)C)CC1; energy change -37.5 ± 0.4 kcal/mol   Ea = 22.2 ± 0.4 kcal/mol  (addition)
2. CC(=O)O[C@@H]1C[C@H]1C(C)C; energy change -37.6 ± 0.4 kcal/mol   Ea = 27.8 ± 0.5 kcal/mol  (addition)
3. C=C(O)O[C@@H]1C[C@H]1C(C)C; energy change -9.4 ± 0.4 kcal/mol   Ea = 39.9 ± 0.4 kcal/mol  (addition)
4. CC(C)C1=CC1C(C)(O)O; energy change -1.9 ± 0.4 kcal/mol   Ea = 40.1 ± 0.4 kcal/mol  (addition)
5. CC(C)C1=C(C(C)(O)O)C1; energy change 0.0 ± 0.4 kcal/mol   Ea = 69.0 ± 0.5 kcal/mol  (addition)
6. CC(=O)C(C)(C)C1=CC1.O; energy change 9.1 ± 0.4 kcal/mol   Ea = 80.0 ± 0.4 kcal/mol

From C[C@@H]1CCN[C@H]1C(=O)N=C=N
1. C[C@@H]1CCN[C@H]1/C(O)=N/C#N; energy change -2.8 ± 0.8 kcal/mol   Ea = 28.1 ± 0.8 kcal/mol  ([1,5] hydrogen shift)
2. CCCC/N=C/C(=O)N=C=N; energy change 15.1 ± 0.8 kcal/mol   Ea = 109.8 ± 0.8 kcal/mol

From C1=C(c2cccs2)C1.O=CO
1. O[C@@H]1O[C@@H]2C=CSC2=C2C[C@@H]21; energy change 7.3 ± 0.8 kcal/mol   Ea = 34.0 ± 0.8 kcal/mol  ([4+2] cycloaddition)
2. O[C@@H]1O[C@@H]2CC2=C2SC=C[C@@H]21; energy change 8.6 ± 0.8 kcal/mol   Ea = 42.1 ± 0.8 kcal/mol  ([4+2] cycloaddition)
3. O=COC1CC=C(C2=CC2)S1; energy change 4.4 ± 0.8 kcal/mol   Ea = 43.6 ± 0.8 kcal/mol  (addition)

From CCCP(C)/C(OC)=C(/C)F
1. C=CC.CO/C(=P/C)C(C)F; energy change 23.4 ± 0.8 kcal/mol   Ea = 53.6 ± 0.8 kcal/mol  (loss of propene)